Calculated reactions, lowest barriers found (electronic energies, gas phase; reactants and products apart; closed-shell steps only; from a machine-learned potential)

{"reactant": "C=C(Cl)C(=O)Cl.NC1C=C(Cl)C1", "reactions_kcal_mol": [{"product": "N[C@H]1C[C@@]2(Cl)OC(Cl)=C(Cl)C[C@@H]12", "barrier": 21.4, "reaction_energy": -24.3, "error": 0.9, "type": "[4+2] cycloaddition"}, {"product": "C[C@](Cl)(C(=O)Cl)[C@]1(N)C=C(Cl)C1", "barrier": 27.0, "reaction_energy": -29.3, "error": 0.8, "type": "addition"}, {"product": "C=C(Cl)[C@](O)(Cl)[C@@H]1C(Cl)=C[C@H]1N", "barrier": 36.1, "reaction_energy": -12.2, "error": 0.8, "type": "addition"}, {"product": "C[C@](Cl)(N[C@@H]1C=C(Cl)C1)C(=O)Cl", "barrier": 51.3, "reaction_energy": -25.1, "error": 0.8, "type": "addition"}]}


{"reactant": "CCCC(N)(S)N(C)C=O", "reactions_kcal_mol": [{"product": "CCCC([NH3+])([S-])N(C)C=O", "barrier": 30.0, "reaction_energy": 10.0, "error": 0.7, "type": "[1,3] hydrogen shift"}, {"product": "CCCC(=N)N(C)C=O.S", "barrier": 33.5, "reaction_energy": 6.9, "error": 0.7, "type": "loss of hydrogen sulfide"}, {"product": "C/N=C/O.CCCC(=N)S", "barrier": 34.3, "reaction_energy": 20.2, "error": 0.7}, {"product": "CCCC(N)=S.CNC=O", "barrier": 42.4, "reaction_energy": -2.2, "error": 0.7}, {"product": "C=NC(N)(S)CCC.C=O", "barrier": 86.7, "reaction_energy": 39.9, "error": 0.7, "type": "loss of formaldehyde"}]}


{"reactant": "N/C=C(\\F)S", "reactions_kcal_mol": [{"product": "N[C@H]1S[C@H]1F", "barrier": 43.4, "reaction_energy": 0.0, "error": 0.4}, {"product": "F.N=C[C]S", "barrier": 53.1, "reaction_energy": 55.7, "error": 0.3, "type": "loss of hydrogen fluoride"}, {"product": "F.NC=C=S", "barrier": 53.8, "reaction_energy": 19.4, "error": 0.4, "type": "loss of hydrogen fluoride"}, {"product": "NCC(F)=S", "barrier": 56.4, "reaction_energy": -5.2, "error": 0.3, "type": "[1,3] hydrogen shift"}, {"product": "N[C]C(F)S", "barrier": 61.3, "reaction_energy": 30.4, "error": 0.3, "type": "[1,2] hydrogen shift"}, {"product": "N/[C-]=C(\\F)[SH2+]", "barrier": 85.8, "reaction_energy": 85.2, "error": 0.4, "type": "[1,3] hydrogen shift"}]}


{"reactant": "CNC1=C=NCCC1", "reactions_kcal_mol": [{"product": "C/N=C1/C=NCCC1", "barrier": 27.0, "reaction_energy": -41.4, "error": 0.6, "type": "[1,3] hydrogen shift"}, {"product": "C=C.C=NC#CNC", "barrier": 53.5, "reaction_energy": 32.0, "error": 0.6, "type": "retro-[4+2] cycloaddition"}, {"product": "CNC1=CCC=N[C]1.[H][H]", "barrier": 77.6, "reaction_energy": 42.9, "error": 0.6, "type": "loss of hydrogen"}]}


{"reactant": "C#CC(C)/N=C/C", "reactions_kcal_mol": [{"product": "C=C=CC.CC#N", "barrier": 41.8, "reaction_energy": -2.4, "error": 0.5}, {"product": "C=CN1C(=C)C1C", "barrier": 56.2, "reaction_energy": 10.4, "error": 0.5}, {"product": "CC1=NC(C)C=C1", "barrier": 67.4, "reaction_energy": -40.8, "error": 0.5}, {"product": "C#CC(C)NC=C", "barrier": 68.8, "reaction_energy": 5.4, "error": 0.5, "type": "[1,3] hydrogen shift"}, {"product": "C#CC=C.CC=N", "barrier": 71.3, "reaction_energy": 20.2, "error": 0.5}]}


{"reactant": "CCNC(C=O)COC", "reactions_kcal_mol": [{"product": "CC[NH2+]C([C-]=O)COC", "barrier": 58.1, "reaction_energy": 57.0, "error": 0.7, "type": "[1,3] hydrogen shift"}, {"product": "CCN1[C@H](O)[C@H]1COC", "barrier": 59.5, "reaction_energy": 17.9, "error": 0.6}, {"product": "CC/N=C/COC.[C-]#[O+].[H][H]", "barrier": 72.0, "reaction_energy": 30.2, "error": 0.6}, {"product": "CCN/C(=C/O)COC", "barrier": 72.7, "reaction_energy": 5.7, "error": 0.6, "type": "[1,3] hydrogen shift"}]}


{"reactant": "C=CC1=CC(=O)OC1=O.[CH2-][S+](C)C", "reactions_kcal_mol": [{"product": "C[S+](C)CC/C=C1/C=C([O-])OC1=O", "barrier": 4.1, "reaction_energy": -21.6, "error": 0.9, "type": "addition"}]}


{"reactant": "C[C@@H]1C[C@H]([SiH3])C1", "reactions_kcal_mol": [{"product": "C=CCC(C)[SiH3]", "barrier": 65.7, "reaction_energy": -1.8, "error": 2.0}, {"product": "C=C([SiH3])CCC", "barrier": 72.0, "reaction_energy": -4.2, "error": 0.4}]}